Calculated relative energies of isomers, kJ/mol (electronic energies, gas phase; best shapes found; from a machine-learned potential, ±2 kJ/mol)

CNSC(F)C(C)=O  0
CNS/C(F)=C(/C)O  31
C=C(O)C(F)SNC  46

C[C@H]1C[C@H](Cl)CCN1  0
C[C@H]1C[C@H](CCl)CN1  29
C[C@@H]1NCC[C@H]1CCl  30
C=CCC(Cl)CCN  85